Loss of hydrogen: 6 computed examples (gas phase, no zero-point energy; products apart; closed-shell steps only; ±0.02 eV)

reaction energy, barrier in eV
C/C=C/C=S>>C=CC=C=S.[H][H]  1.75  4.37
C/C=N/[SiH](C)CN>>C/C=N/[Si]1(C)CN1.[H][H]  1.41  3.29
OC#CO[C@@H](CO)[C@H]([SiH3])Cl>>OC#CO[C@H]1CO[SiH2][C@@H]1Cl.[H][H]  -0.36  1.90
CO[SiH2]OC(O)CCO>>CO[Si@@H]1O[C@H](O)C[C@@H]1O.[H][H]  0.63  3.33
N[C@@H]1BN[C@H]([SiH3])[C@H]1F>>F[C@@H]1[C@@H]2NB[C@H]1N[SiH2]2.[H][H]  0.35  2.34
C[C@H](Br)C[C@@H](C)O>>CC(=O)CC(C)Br.[H][H]  0.90  3.87